Easiest reactions found, calculated (gas phase, electronic energies; reactants and products apart; closed-shell steps only)

**C[C@H]1C=NN[C@@]1(C)C#CF**

| product | barrier (kJ/mol) | reaction energy (kJ/mol) | kind |
|---|---|---|---|
| CC1=C[N-][NH2+]C1(C)C#CF | 246 ± 3 | 159 ± 3 | hydrogen shift |
| C#CF.CC1=NN=CC1C | 277 ± 3 | 74 ± 3 |  |
| C[C@H]1C=NN2/C(=C/F)[C@@]12C | 308 ± 3 | -28 ± 3 |  |
| C[C@H]1[C]NN[C@@]1(C)C#CF | 315 ± 3 | 157 ± 3 | [1,2] hydrogen shift |

---

**CN(C)[C@]12CC[C@H]1O2**

| product | barrier (kJ/mol) | reaction energy (kJ/mol) | kind |
|---|---|---|---|
| CN(C)C1=CCC1O | 174 ± 2 | -53 ± 2 |  |
| CN(C)C1(O)C=CC1 | 278 ± 2 | -37 ± 2 |  |
| C=CCC(=O)N(C)C | 286 ± 2 | -177 ± 2 |  |

---

**CC1NPC1=O.N/C(O)=C\NO**

| product | barrier (kJ/mol) | reaction energy (kJ/mol) | kind |
|---|---|---|---|
| C[C@H]1NP[C@]1(O)[C@H](NO)C(N)=O | 10 ± 4 | -163 ± 4 | addition |
| C[C@H]1NP[C@]1(O)[C@H](NO)C(=N)O | 97 ± 4 | -99 ± 4 | addition |
| CC(C=O)NP[NH+]([O-])/C=C(\N)O | 129 ± 4 | -27 ± 4 |  |
| C[C@H]1NP[C@]1(O)O/C(N)=C/NO | 177 ± 4 | -19 ± 4 | addition |

---

**C=CCC(C)(N)OO**

| product | barrier (kJ/mol) | reaction energy (kJ/mol) | kind |
|---|---|---|---|
| C=CCC(C)=N.OO | 214 ± 2 | 82 ± 2 |  |
| C[C@H]1C[C@](C)(N)OO1 | 215 ± 2 | -69 ± 2 |  |
| C=CC.CC(=N)OO | 246 ± 2 | 47 ± 2 | loss of propene |
| C=C(N)OO.C=CC | 277 ± 2 | 115 ± 2 | loss of propene |

---

**Cc1ccc(CS(C)=O)cc1**

| product | barrier (kJ/mol) | reaction energy (kJ/mol) | kind |
|---|---|---|---|
| [CH2-][S+](O)Cc1ccc(C)cc1 | 213 ± 3 | 123 ± 3 | [1,3] hydrogen shift |
| CC1=CC2C(C=C1)C2S(C)=O | 365 ± 9 | 149 ± 3 |  |
| [CH2-][S+]1CC2C=CC(C)=CC2O1 | 395 ± 3 | 216 ± 3 |  |

---

**C[C@]1(F)C[C@@H](O)[C@@H](O)[SiH2]1**

| product | barrier (kJ/mol) | reaction energy (kJ/mol) | kind |
|---|---|---|---|
| C=C1C[C@@H](O)[C@@H](O)[SiH2]1.F | 200 ± 3 | 53 ± 3 | loss of hydrogen fluoride |
| CC1=C[C@@H](O)[C@@H](O)[SiH2]1.F | 233 ± 3 | 39 ± 3 | loss of hydrogen fluoride |
| C[C@]1(F)C[C@H]([CH-][OH2+])O[SiH2]1 | 246 ± 3 | 218 ± 3 |  |
| CC1=[SiH][C@H](O)[C@H](O)C1.F | 295 ± 3 | 139 ± 3 | loss of hydrogen fluoride |
| C[C@@](F)([SiH3])C[C@@H](O)C=O | 330 ± 3 | 41 ± 3 |  |
| CC(C)(F)[SiH2]C(O)C=O | 375 ± 3 | 11 ± 3 |  |
| CC(F)(CC=O)[SiH2]CO | 388 ± 3 | 43 ± 3 |  |
| CC(F)(CCO)[SiH2]C=O | 397 ± 3 | 56 ± 3 |  |